Calculated reactions, lowest barriers found (gas phase, no zero-point energy; reactants and products apart; closed-shell steps only; from a machine-learned potential)

Reactions of c1ccc(CC2CO2)cc1

| product | barrier (kcal/mol) | reaction energy (kcal/mol) | kind |
|---|---|---|---|
| C=C1C=CC=CC1CC=O | 57 ± 1 | 9 ± 1 |  |
| OC/C=C/c1ccccc1 | 59 ± 1 | -13 ± 1 |  |
| O=CCCc1ccccc1 | 60 ± 2 | -22 ± 1 |  |
| CC(=O)Cc1ccccc1 | 62 ± 2 | -28 ± 1 |  |
| OC/C=C\c1ccccc1 | 63 ± 1 | -10 ± 1 |  |
| C1=C[C@H]2C(=CC1)C[C@H]1O[C@H]12 | 92 ± 1 | 16 ± 1 |  |
| C1=CC2(C=CC1)CC21CO1 | 100 ± 1 | 48 ± 1 |  |
| C1=CC=CCC=1CC1CO1 | 109 ± 1 | 75 ± 1 | [1,5] hydrogen shift |

* * *

Reactions of CC1(F)C=C(O)CN1

| product | barrier (kcal/mol) | reaction energy (kcal/mol) | kind |
|---|---|---|---|
| CC1=NCC(O)=C1.F | 30 ± 1 | 6 ± 1 | loss of hydrogen fluoride |
| CC1(F)CC(=O)CN1 | 65 ± 1 | -12 ± 1 | [1,3] hydrogen shift |
| C[C@]1(F)C[C@@]2(O)CN21 | 82 ± 1 | 31 ± 1 |  |
| C.Oc1c[nH]c(F)c1 | 87 ± 1 | 14 ± 1 | loss of methane |
| CNC(C)(F)C=C=O | 88 ± 1 | 13 ± 1 |  |

* * *

Reactions of BO.CCC1CO1

| product | barrier (kcal/mol) | reaction energy (kcal/mol) | kind |
|---|---|---|---|
| CCC1CO[BH2-][OH+]1 | 26 ± 1 | -22 ± 1 |  |
| CCC1C[OH+][BH2-]O1 | 30 ± 1 | -22 ± 1 |  |
| CCCCOBO | 31 ± 1 | -75 ± 1 |  |
| CCC(C)OBO | 40 ± 1 | -79 ± 1 |  |
| C[C@H](BO)[C@H]1CO1.[H][H] | 43 ± 1 | 4 ± 1 |  |
| BOCC(O)CC | 52 ± 1 | -26 ± 1 |  |

* * *

Reactions of CC(=O)O.OCCC1CO1

| product | barrier (kcal/mol) | reaction energy (kcal/mol) | kind |
|---|---|---|---|
| CC(=O)OC(CO)CCO | 34 ± 1 | -25 ± 1 |  |
| CC(=O)OCCC1CO1.O | 54 ± 1 | -2 ± 1 |  |

* * *

Reactions of C#CNCO.C=C(S)CO

| product | barrier (kcal/mol) | reaction energy (kcal/mol) | kind |
|---|---|---|---|
| C=C(CC(=S)CO)NCO | 9 ± 1 | -47 ± 1 | addition |

* * *

Reactions of NSC1=CC1.OC=C1CNC1

| product | barrier (kcal/mol) | reaction energy (kcal/mol) | kind |
|---|---|---|---|
| NSC1(C2(C=O)CNC2)CC1 | 15 ± 1 | -60 ± 1 | addition |

* * *

Reactions of C1CO1.O=CO

| product | barrier (kcal/mol) | reaction energy (kcal/mol) | kind |
|---|---|---|---|
| O=COCCO | 46 ± 1 | -29 ± 1 |  |
| OC1OCCO1 | 57 ± 1 | -23 ± 1 |  |
| C1CO1.O.[C-]#[O+] | 61 ± 1 | 9 ± 1 | loss of water |
| O=C(O)CCO | 72 ± 2 | -45 ± 1 |  |
| O.O=CC1CO1 | 79 ± 1 | 7 ± 1 |  |
| OC1COCO1 | 84 ± 1 | -19 ± 1 |  |

* * *

Reactions of O=C=C(Br)NC=O

| product | barrier (kcal/mol) | reaction energy (kcal/mol) | kind |
|---|---|---|---|
| [O-]c1oc[nH+]c1Br | 0 ± 1 | -1 ± 1 | ring closure (ring of 5) |
| O=C=C(Br)/N=C/O | 45 ± 1 | 5 ± 1 | [1,3] hydrogen shift |

* * *

Reactions of C=CC(=C)OC.CSC1CO1

| product | barrier (kcal/mol) | reaction energy (kcal/mol) | kind |
|---|---|---|---|
| C=C(OC)[C@H]1C[C@H]1[C@@H](O)SC | 69 ± 1 | -32 ± 1 |  |

* * *

Reactions of NO.O=C(O)CC1CO1

| product | barrier (kcal/mol) | reaction energy (kcal/mol) | kind |
|---|---|---|---|
| ONC(O)(O)CC1CO1 | 29 ± 1 | -4 ± 1 | addition |
| O.O=C(CC1CO1)NO | 33 ± 1 | -3 ± 1 |  |
| NOC(O)(O)CC1CO1 | 38 ± 1 | -5 ± 1 | addition |
| NOC(=O)CC1CO1.O | 45 ± 1 | -2 ± 1 |  |
| O=C(O)CC(O)CNO | 52 ± 1 | -34 ± 1 |  |
| CC1CO1.O=C(O)NO | 74 ± 1 | -4 ± 1 |  |

* * *

Reactions of CSPC1=C2SOCCC2C1

| product | barrier (kcal/mol) | reaction energy (kcal/mol) | kind |
|---|---|---|---|
| C=C(PSC)C1=CCCOS1 | 32 ± 1 | -10 ± 1 | ring opening |
| CSPC1=CC(CCO)C1=S | 68 ± 1 | -6 ± 1 |  |

* * *

Reactions of BC(=N)C(O)CC1=CO1

| product | barrier (kcal/mol) | reaction energy (kcal/mol) | kind |
|---|---|---|---|
| OC(CC1=CO1)C1=[NH+][BH2-]1 | 23 ± 1 | 0 ± 1 | ring closure (ring of 3) |